Calculated reactions (gas phase, electronic energies; closed-shell steps only; machine-learned potential, ±2 kcal/mol)

From C[C@@H]1[C@@H]2CC[C@@]1(C)CO2

| product | barrier (kcal/mol) |
|---|---|
| C[C@@H]1CCC[C@@]1(C)C=O | 83 |